Loss of methane: 10 computed examples (gas phase, no zero-point energy; products apart; closed-shell steps only; machine-learned potential)

(barrier, reaction energy; kJ/mol)
C=COC[C@@H](C)[C@H](C)N>>C.C=COCC(C)C=N  360 ± 9  63 ± 3
CN[C@@](C)(F)[C@](C)(N)C(=O)F>>C.C/N=C(\F)C(C)(N)C(=O)F  444 ± 3  75 ± 3
CC#CC/C=C/C(C)(N)O>>C.CC#CC/C=C/C(=N)O  400 ± 3  19 ± 3
CC1=C(C#N)C(C)N1>>C.CC1=NC=C1C#N  393 ± 2  213 ± 2
CN1CCNC(C)(N)S1>>C.CN1CCN=C(N)S1  422 ± 3  29 ± 3
CSOC(C)(N)CC(C)=O>>C.CSOC(=N)CC(C)=O  413 ± 9  62 ± 3
CC1(F)C=C(N)CO1>>C.Nc1coc(F)c1  342 ± 2  87 ± 2
COCC(C)/N=C/CN>>C.COC/C=N/C=C\N  416 ± 3  54 ± 3
CCC(C)N(C)[SiH3]>>C.C/C=C/N(C)[SiH3]  447 ± 2  60 ± 2
CCC(C)(CC)CC(C)O>>C.CCC(C)(/C=C/O)CC  487 ± 2  74 ± 2